Easiest computed reactions found for C=C(C)CCl, by partner (gas phase, electronic energies; relative to separate molecules; closed-shell steps only; machine-learned potential, ±0.5 kcal/mol)

| partner | products | barrier (kcal/mol) | reaction energy (kcal/mol) |
|---|---|---|---|
| hydrogen bromide | CC(C)(Br)CCl | 27.4 | -23.4 |
| hydrogen cyanide | C=C(CCl)CC=N | 35.7 | -7.1 |
| phosphine | CC(C)(P)CCl | 44.2 | -25.2 |
| acetic acid | CC(=O)OC(C)(C)CCl | 30.9 | -16.0 |
| boron trifluoride | CC(F)(CCl)CB(F)F | 29.4 | +13.5 |
| hydrogen fluoride | CC(C)(F)CCl | 41.7 | -17.7 |
| hydroxylamine | CC(C)(CCl)ON | 44.9 | -20.6 |
| methylborane | CBC(C)(C)CCl | -4.3 | -32.3 |
| hydroxyborane | CC(CCl)CBO | 12.2 | -32.5 |
| vinyl alcohol | CC(C)(CCl)CC=O | 28.2 | -33.1 |